Computed reactions, easiest found (gas phase, electronic energies; reactants and products apart; closed-shell steps only; from a machine-learned potential)

From CC[C@H](C)N(O)[C@H](C)O
* CC/C(C)=N\C(C)O.O, activation energy 61.0 ± 0.6 kcal/mol, ΔE -26.8 ± 0.6 kcal/mol
* CCC(C)/N=C(/C)O.O, activation energy 62.9 ± 0.6 kcal/mol, ΔE -35.6 ± 0.6 kcal/mol


From CC(C)(P)CC(N)OC=N
* CC(C)(P)CC=N.NC=O, activation energy 23.8 ± 0.7 kcal/mol, ΔE 6.7 ± 0.7 kcal/mol
* CC(C)(P)/C=C\N.NC=O, activation energy 38.2 ± 0.7 kcal/mol, ΔE 8.8 ± 0.7 kcal/mol
* C.CC(=P)CC(N)OC=N, activation energy 88.4 ± 2.1 kcal/mol, ΔE 19.7 ± 0.7 kcal/mol


From CC(C#COCC=O)N(C)C
* C=COC(=C=O)C(C)N(C)C, activation energy 33.0 ± 0.8 kcal/mol, ΔE -15.8 ± 0.8 kcal/mol
* C=C=O.CC(C=C=O)N(C)C, activation energy 47.6 ± 0.8 kcal/mol, ΔE -20.0 ± 0.8 kcal/mol
* CC(C=C1OC=CO1)N(C)C, activation energy 61.5 ± 0.8 kcal/mol, ΔE -30.9 ± 0.8 kcal/mol
* CC(C#CO/C=C/O)N(C)C, activation energy 70.9 ± 0.8 kcal/mol, ΔE 10.4 ± 0.8 kcal/mol


From N[C@]1(CCO)CCO[C@H]1O
* NC(C=O)(CCO)CCO, activation energy 43.1 ± 0.7 kcal/mol, ΔE 8.5 ± 0.7 kcal/mol
* N=C(CCO)CCOCO, activation energy 97.0 ± 0.7 kcal/mol, ΔE 12.9 ± 0.7 kcal/mol


From CCCC(N)[SiH2]O
* CCCC[SiH](N)O, activation energy 63.8 ± 0.5 kcal/mol, ΔE -34.9 ± 0.5 kcal/mol
* CCCCN.O=[SiH2], activation energy 70.5 ± 0.5 kcal/mol, ΔE 43.5 ± 0.5 kcal/mol
* CC/C=C/[SiH2]O.N, activation energy 70.9 ± 0.5 kcal/mol, ΔE 11.4 ± 0.5 kcal/mol
* CCC[C@H]1N[Si@H]1O.[H][H], activation energy 73.4 ± 0.5 kcal/mol, ΔE 31.0 ± 0.5 kcal/mol
* CC/C=C\[SiH2]O.N, activation energy 74.7 ± 0.5 kcal/mol, ΔE 12.4 ± 0.5 kcal/mol
* NCCCC[SiH2]O, activation energy 86.6 ± 0.5 kcal/mol, ΔE 0.1 ± 0.5 kcal/mol
* CCCC=N.[H][H].[OH+]=[SiH-], activation energy 87.2 ± 0.5 kcal/mol, ΔE 72.2 ± 0.5 kcal/mol
* CCC.N=C[SiH2]O, activation energy 101.8 ± 0.5 kcal/mol, ΔE 21.6 ± 0.5 kcal/mol


From CN(CN)CF.CSC1=COC1
* CS/C(=C/CN(CN)CF)CO, activation energy 94.9 ± 0.8 kcal/mol, ΔE -37.3 ± 0.8 kcal/mol


From CC(C)C1(O)CCCCN1C
* CNCCCCC(=O)C(C)C, activation energy 38.8 ± 0.8 kcal/mol, ΔE 6.9 ± 0.8 kcal/mol
* CCCCN(C)C(=O)C(C)C, activation energy 80.7 ± 0.8 kcal/mol, ΔE -7.1 ± 0.8 kcal/mol
* CCC.CN1CCCCC1=O, activation energy 84.7 ± 0.8 kcal/mol, ΔE -4.3 ± 0.8 kcal/mol


From CCC(N)C1=CNC[SiH2]C1
* CC[C@H](N)[C@H]1C=[NH+]C[SiH-]C1, activation energy 65.7 ± 0.7 kcal/mol, ΔE 41.8 ± 0.7 kcal/mol
* C/C=C/C1=CNC[SiH2]C1.N, activation energy 74.6 ± 0.7 kcal/mol, ΔE 9.0 ± 0.7 kcal/mol
* CC[C@H]1N[C@]12CNC[SiH2]C2, activation energy 82.9 ± 0.7 kcal/mol, ΔE 13.2 ± 0.7 kcal/mol
* CC.N=CC1=CNC[SiH2]C1, activation energy 99.5 ± 0.7 kcal/mol, ΔE 10.7 ± 0.7 kcal/mol


From C=C(S)NN.CN1CCC1
* C/C(S)=N/N.CN1CCC1, activation energy 28.3 ± 0.7 kcal/mol, ΔE -15.3 ± 0.7 kcal/mol


From CNCC(=O)NC(C)=O
* CNCC(=O)/N=C(\C)O, activation energy 43.1 ± 0.6 kcal/mol, ΔE 13.1 ± 0.6 kcal/mol
* CNC/C(O)=N\C(C)=O, activation energy 46.3 ± 0.6 kcal/mol, ΔE 14.0 ± 0.6 kcal/mol
* C=C(O)NC(=O)CNC, activation energy 74.0 ± 0.7 kcal/mol, ΔE 14.8 ± 0.6 kcal/mol
* C.CNCC(=O)N=C=O, activation energy 91.6 ± 0.6 kcal/mol, ΔE 19.0 ± 0.6 kcal/mol
* CC(=O)N=C=O.CNC, activation energy 100.7 ± 0.7 kcal/mol, ΔE 21.8 ± 0.6 kcal/mol


From CC(Cl)=C=NC#CBr
* C=C(Cl)C#[N+]/[C-]=C\Br, activation energy 57.8 ± 0.6 kcal/mol, ΔE 3.4 ± 0.6 kcal/mol
* CC#CN=C=C(Cl)Br, activation energy 62.8 ± 0.6 kcal/mol, ΔE -2.6 ± 0.6 kcal/mol
* CC1(Cl)C#[N+][C-]=C1Br, activation energy 63.6 ± 2.1 kcal/mol, ΔE 31.8 ± 0.7 kcal/mol
* C#CBr.C=C(Cl)C#N, activation energy 67.2 ± 0.6 kcal/mol, ΔE -8.6 ± 0.6 kcal/mol
* C=C(Cl)/C=N\C#CBr, activation energy 67.4 ± 0.6 kcal/mol, ΔE -12.8 ± 0.6 kcal/mol
* C=C=C=NC#CBr.Cl, activation energy 69.4 ± 2.1 kcal/mol, ΔE 26.7 ± 0.6 kcal/mol


From C=NC(N)(N)[C@@H]1C[C@@H](C)C1
* C=NC(=N)[C@@H]1C[C@@H](C)C1.N, activation energy 52.9 ± 0.7 kcal/mol, ΔE 10.6 ± 0.7 kcal/mol
* C=CC.C=CC(N)(N)N=C, activation energy 72.9 ± 2.1 kcal/mol, ΔE 22.7 ± 0.7 kcal/mol
* C=NC(=N)N.CC1CCC1, activation energy 89.9 ± 0.7 kcal/mol, ΔE 10.3 ± 0.7 kcal/mol
* C=N[C@]1(N)C[C@H](C)C[C@H]1N, activation energy 92.3 ± 0.7 kcal/mol, ΔE -18.3 ± 0.7 kcal/mol